Isomers, calculated energies in kJ/mol (electronic energies, gas phase; best shapes found; machine-learned potential, ±3 kJ/mol)

isomer,energy
COC(=O)C1O[SiH2]C1=O,0
COC(=O)C(=C=O)O[SiH3],24
COC(=O)C(=O)C(=O)[SiH3],106
COC(=C=O)OC(=O)[SiH3],234